Calculated barriers (gas phase, electronic energies; relative to separate molecules; closed-shell steps only; machine-learned potential)

product, barrier (kJ/mol)

# CCOC1(C)OC/C1=N\C
C=C(OCC)/C(CO)=N/C	221 ± 3
C=C1OC/C1=N\C.CCO	281 ± 3  (loss of ethanol)
C/N=C1\COC1(C)O.C=C	284 ± 3  (loss of ethylene)
CCOC/C(=N\C)C(C)=O	297 ± 3
CCOC(C)(C#N)OCC	380 ± 9
# CC1(C#CS)CCO1
CC1(C=C=S)CCO1	189 ± 2
C=C(C)C#CS.C=O	218 ± 9  (retro-[2+2] cycloaddition)
CC1=C=C(S)OCC1	231 ± 2  ([1,3] shift of a group)
# CC[C@@H](F)C/C(Br)=C\[C@@H](C)O
C/C=C/C(Br)=C/C(F)CC.O	265 ± 3  (loss of water)
# CC1=CC(N(C)CS)C1
C=C(C)/C=C/N(C)CS	109 ± 3  (ring opening)
CC1=CC([NH+](C)C[S-])C1	121 ± 3  ([1,3] hydrogen shift)
C[C@@H]1C[C@@H]2[C@H]1SCN2C	229 ± 3
C=NCS.CC1C=CC1	254 ± 3
C=C1C=CC1.CNCS	304 ± 3
# ClCOC1C[SiH2]1
C=C[SiH2]OCCl	199 ± 2
C=[SiH]COCCl	265 ± 9
C[SiH2][CH-]/[O+]=C/Cl	267 ± 9
C1=C[SiH2]1.OCCl	300 ± 2
C=[O+][CH-][SiH2]CCl	331 ± 9
# C=CCC(C)Cl.N/N=N/C(O)F
C[C@@H](Cl)CCCN(N=N)[C@@H](O)F	148 ± 4  (addition)
C[C@H](C[C@@H](C)Cl)O[C@@H](F)/N=N/N	191 ± 4  (addition)
# CNC1CCC1=C=NN
C/N=C/CCC#CNN	170 ± 3
CN1[C@@H]2CC[C@@]21/C=N/N	243 ± 3
CCC(=C=NN)/C=N/C	375 ± 3
# CCNCC(C)C(=N)[SiH2]C
CCN(CC(C)C=N)[SiH2]C	231 ± 3
C=CCNCC.C[SiH2]C=N	354 ± 9
CCCNCC.C[SiH2]C#N	406 ± 3
C=NCC.CCC(=N)[SiH2]C	426 ± 3
# C[C@@H]1N=C[C@@H]1N
C/C=N\C=C\N	123 ± 2  (ring opening)
C/C=N/C=C\N	161 ± 2  (ring opening)
[C-]#[N+]C(C)CN	284 ± 3
C=CC(N)C=N	310 ± 2
# O=C(S)C1=C(F)[C@@H]2O[C@H]12
O=C(S)[C@]12O[C@H]1C=C2F	81 ± 3  ([1,3] shift of a group)
OC(=S)C1=C(F)[C@@H]2O[C@H]12	128 ± 3  ([1,3] hydrogen shift)
O=C(S)c1cocc1F	153 ± 9  (ring opening)
O=C(S)C1=CC(=O)C1F	183 ± 3
# CC(=C(\N)O)/C(F)=C\C(=O)O
C/C(C(N)=O)=C(\F)CC(=O)O	35 ± 3  ([1,5] hydrogen shift)
Cc1c(F)cc(O)oc1=O.N	170 ± 3  (loss of ammonia)
C/C(C(=N)O)=C(\F)C=C=O.O	239 ± 3  (loss of water)
# CC1(SN)NSCN=C1C#N
CC1=C(C#N)N=CSN1.NS	221 ± 3